Loss of carbon monoxide, calculated (gas phase, no zero-point energy; products apart; closed-shell steps only)

(reaction energy; kcal/mol)
NCO[C@H]1C(=O)C(=S)[C@H]1C=O → NCOC1C=C(S)C1=O.[C-]#[O+]: -2.4 ± 0.8
CO[C@]1(C)C[C@]12CC2=C=O → C=C=C1CC1(C)OC.[C-]#[O+]: -1.3 ± 0.5
O=COC1OCCO1 → O=COCCO.[C-]#[O+]: 1.7 ± 0.3
O=COC1OCCO1 → OC1OCCO1.[C-]#[O+]: 8.0 ± 0.3